[R]C=CC(C)=O with fluoride (hydrogen transfer between molecules): calculated barriers for 6 substituents R (gas phase, electronic energies; relative to the pair in contact; products in contact; lowest routes found; machine-learned potential, ±0.6 kcal/mol)

R = phenyl: CC(=O)/C=C/c1ccccc1.[F-] → C=C([O-])/C=C/c1ccccc1.F

barrier relative to R = H, reaction energy (kcal/mol)
- H  0.0  4.0
- phenyl  3.4  7.4
- acetyl  -3.4  -2.2
- hydroxymethyl  1.6  6.0
- tert-butyl  3.2  5.6
- chloromethyl  3.3  3.9
(R = H: 5.9 kcal/mol)